Computed barriers and reaction energies (gas phase, electronic energies; reactants and products apart)

O/N=C\C[N:3]=[CH2:2].O=COC1C[NH:1]1>>O=COC1C[N:1]1[CH2:2][NH:3]C/C=N\O
broken N1-H4; formed N1-C2, H4-N3
barrier 199 ± 4 kJ/mol; ΔE -69 ± 4 kJ/mol


C#CC1=[C:1]=C([OH:2])N=C1>>C#CC1=[CH:1]C(=[O:2])N=C1
broken O2-H3; formed C1-H3
barrier 73 ± 9 kJ/mol; ΔE -280 ± 9 kJ/mol

C#CC1=C=[C:1]([OH:2])[N:3]=C1>>C#CC(=C=[C:1]=[O:2])C=[NH:3]
broken C1-N3, O2-H4; formed N3-H4
barrier 154 ± 9 kJ/mol; ΔE -136 ± 9 kJ/mol

OC1=C=[C:2](C#[CH:1])[CH:3]=N1>>OC1=C=[C:2]=C=[CH:1][CH:3]=N1
broken C2-C3; formed C1-C3
barrier 231 ± 9 kJ/mol; ΔE -20 ± 9 kJ/mol

OC1=[C:3]=C([C:2]#[CH:1])C=N1>>OC1=NC=C2[C:2]3=[CH:1][C:3]213
formed C1-C3, C2-C3
barrier 235 ± 9 kJ/mol; ΔE 49 ± 9 kJ/mol


C/[C:1](N)=C(\S)[O:2][CH2:3][SH:4]>>C[CH:1](N)C(S)=[O:2].[CH2:3]=[S:4]
broken O2-C3, S4-H5; formed C1-H5
barrier 143 ± 2 kJ/mol; ΔE 28 ± 2 kJ/mol

C/C(N)=C(\S)[O:1][CH2:2][SH:3]>>C/C(N)=C(\S)[OH:1].[CH2:2]=[S:3]
broken O1-C2, S3-H4; formed O1-H4
barrier 174 ± 2 kJ/mol; ΔE 78 ± 2 kJ/mol

C/[C:1](N)=[C:2](/OCS)[SH:3]>>C[C@@:1]1(N)[C@H:2](OCS)[S:3]1
broken S3-H4; formed C1-S3, C2-H4
barrier 174 ± 2 kJ/mol; ΔE 5 ± 2 kJ/mol

C/C(N)=[C:1](\[SH:2])[O:3]CS>>CC(N)=[C:1]=[S:2].SC[OH:3]
broken C1-O3, S2-H4; formed O3-H4
barrier 191 ± 2 kJ/mol; ΔE 109 ± 2 kJ/mol

C/C(N)=[C:1](\S)[O:2][CH2:3][SH:4]>>CC(N)=[C:1](S)[SH:4].[O:2]=[CH2:3]
broken C1-O2, C3-S4; formed C1-S4
barrier 288 ± 2 kJ/mol; ΔE 49 ± 2 kJ/mol


C1[C@@H]2[C@@H]([CH:2]=[NH:1])N12.FC1=[CH:3]C[NH:4]1>>FC1=[N:4]C[C@@H:3]1[C@@H:2]([C@@H]1[C@H]2CN21)[NH2:1]
broken N4-H5; formed N1-H5, C2-C3
barrier 88 ± 3 kJ/mol; ΔE -147 ± 3 kJ/mol


CCO/C(=N/C=[O:2])[OH:1]>>CCOC(/N=C\[OH:2])=[O:1]
broken O1-H3; formed O2-H3
barrier 9 ± 2 kJ/mol; ΔE -12 ± 2 kJ/mol

O=C/[N:4]=C(\O)[O:3][CH2:2][CH3:1]>>O=C[NH:4]C(O)=[O:3].[CH2:1]=[CH2:2]
broken C1-H5, C2-O3; formed N4-H5
barrier 189 ± 2 kJ/mol; ΔE 21 ± 2 kJ/mol

O=C/N=C(\O)[O:3][CH2:2][CH3:1]>>O=CN=C(O)[OH:3].[CH2:1]=[CH2:2]
broken C1-H4, C2-O3; formed O3-H4
barrier 270 ± 2 kJ/mol; ΔE 75 ± 2 kJ/mol


CC1[CH:1]=NN=[CH:2]1.O=C1[CH:3]=[C:4]1CO>>C[C@H]1[C@H:1]2N=N[C@@H:2]1[C@H:3]1C(=O)[C@@:4]21CO
formed C1-C4, C2-C3
barrier 58 ± 4 kJ/mol; ΔE -133 ± 4 kJ/mol

CC1[CH:1]=NN=[CH:2]1.O=C1[CH:3]=[C:4]1CO>>C[C@H]1[C@@H:1]2N=N[C@H:2]1[C@@H:3]1C(=O)[C@:4]21CO
formed C1-C4, C2-C3
barrier 80 ± 4 kJ/mol; ΔE -117 ± 4 kJ/mol

C1=NN=CC1[CH3:1].OC[C:3]1=CC1=[O:2]>>OC[C:3]1([CH2:1]C2C=NN=C2)C=C1[OH:2]
broken C1-H4; formed C1-C3, H4-O2
barrier 294 ± 4 kJ/mol; ΔE -35 ± 4 kJ/mol

C1=NN=CC1[CH3:1].OCC1=[CH:3]C1=[O:2]>>OCC1=C([OH:2])[CH:3]1[CH2:1]C1C=NN=C1
broken C1-H4; formed C1-C3, H4-O2
barrier 306 ± 4 kJ/mol; ΔE -35 ± 4 kJ/mol


CCC(C)(C)[NH2:1].S=CC(S)[CH:3]=[CH2:2]>>CCC(C)(C)[NH:1][CH2:2][CH2:3]C(S)C=S
broken N1-H4; formed N1-C2, H4-C3
barrier 198 ± 4 kJ/mol; ΔE -70 ± 4 kJ/mol


NC(O)(O)[CH:1]=[S:2].SC1[N:4](C=[NH:3])[O:5]1>>NC(O)(O)[C@H:1]1[S:2][NH:3]C=[N:4][C@@H](S)[O:5]1
broken N4-O5; formed C1-O5, S2-N3
barrier 123 ± 9 kJ/mol; ΔE -267 ± 4 kJ/mol